Calculated reactions, lowest barriers found (electronic energies, gas phase; reactants and products apart; machine-learned potential)

# C=P.[N-]=[N+]=NC[N+](=O)[O-]
* O=[N+]([O-])CN1N=NCP1, ΔE = -40.2 ± 0.6 kcal/mol, activation energy 6.6 ± 0.6 kcal/mol
* O=[N+]([O-])CN1CPN=N1, ΔE = -35.5 ± 0.6 kcal/mol, activation energy 7.5 ± 0.6 kcal/mol
* [N-]=[N+]=NCN1OCPO1, ΔE = -24.6 ± 0.6 kcal/mol, activation energy 12.1 ± 0.6 kcal/mol
* C=PON(O)CN=[N+]=[N-], ΔE = -22.5 ± 0.7 kcal/mol, activation energy 34.4 ± 2.1 kcal/mol

---

# C=P.CCN=[N+]=[N-]
* CCN1N=NCP1, ΔE = -37.3 ± 0.5 kcal/mol, activation energy 4.7 ± 0.5 kcal/mol
* CCN1CPN=N1, ΔE = -33.0 ± 0.5 kcal/mol, activation energy 8.0 ± 0.5 kcal/mol
* CCN1CP1.N#N, ΔE = -67.7 ± 0.5 kcal/mol, activation energy 24.8 ± 0.5 kcal/mol

---

# P.[N-]=[N+]=NCS
* [PH3]=N/N=N/CS, ΔE = 4.4 ± 0.4 kcal/mol, activation energy 20.4 ± 0.4 kcal/mol
* N#N.[PH3]=NCS, ΔE = -45.5 ± 0.4 kcal/mol, activation energy 33.8 ± 0.4 kcal/mol

---

# N#CCCN=[N+]=[N-].c1ccncc1
* N#CCCN1N=N[C@H]2N=CC=C[C@H]21, ΔE = 5.2 ± 0.9 kcal/mol, activation energy 35.9 ± 0.9 kcal/mol

---

# [N-]=[N+]=NCC1CC1.c1ccncc1
* C1=C[C@H]2N=NN(CC3CC3)[C@H]2C=N1, ΔE = 6.4 ± 0.9 kcal/mol, activation energy 35.3 ± 0.9 kcal/mol
* C1=C[C@H]2[C@@H](N=C1)N=NN2CC1CC1, ΔE = 5.8 ± 0.9 kcal/mol, activation energy 37.8 ± 1.0 kcal/mol

---

# [N-]=[N+]=NCC(F)F.c1cc[nH]c1
* FC(F)CN1N=N[C@H]2C=CN[C@H]21, ΔE = -8.4 ± 0.8 kcal/mol, activation energy 27.4 ± 0.8 kcal/mol
* FC(F)CN1N=N[C@H]2NC=C[C@H]21, ΔE = -8.0 ± 0.8 kcal/mol, activation energy 28.5 ± 0.9 kcal/mol

---

# CN=[N+]=[N-].c1cc[nH]c1
* CN1N=N[C@H]2NC=C[C@H]21, ΔE = -7.2 ± 0.6 kcal/mol, activation energy 28.4 ± 0.6 kcal/mol
* CN1N=N[C@H]2C=CN[C@H]21, ΔE = -7.3 ± 0.6 kcal/mol, activation energy 29.4 ± 0.6 kcal/mol
* C/N=[N+]1\[N-][C@H]2C=C[C@@H]1N2, ΔE = 25.8 ± 0.6 kcal/mol, activation energy 40.4 ± 0.6 kcal/mol
* C/N=[N+](\[NH-])C1C=CN=C1, ΔE = 24.7 ± 0.6 kcal/mol, activation energy 61.3 ± 0.7 kcal/mol

---

# CP(C)CN=[N+]=[N-].c1cc[nH]c1
* CP(C)CN1N=N[C@H]2C=CN[C@H]21, ΔE = -8.0 ± 0.8 kcal/mol, activation energy 30.5 ± 0.8 kcal/mol